Computed barriers and reaction energies (gas phase, no zero-point energy; products apart, ions in contact; closed-shell steps only; machine-learned potential)

[NH2+]=C(F)[C:1]12[O:2][C:3]1([S-])[O:4]2 → NC(F)=[C:1]=[O:4].S=[C:3]=[O:2] (fragmentation): broken C1-O2, C1-C3, C3-O4; activation energy 138 ± 2 kJ/mol; ΔE -79 ± 2 kJ/mol

[NH2+]=C(F)[C:1]12O[C:3]1([S-])[O:2]2 → N/C(F)=[C:1](/O[C:3]#[S+])[O-:2] (rearrangement): broken C1-C3, O2-C3; activation energy 149 ± 9 kJ/mol; ΔE 110 ± 9 kJ/mol

[S-]C12OC1([C:2](=[NH2+:1])[F:3])O2 → [FH:3].[S-]C12OC1([C:2]#[NH+:1])O2 (loss of hydrogen fluoride): broken N1-H4, C2-F3; formed F3-H4; activation energy 286 ± 2 kJ/mol; ΔE 113 ± 2 kJ/mol

FC(=[NH2+:1])[C:2]12[O:3][C:4]1([S-:5])[O:6]2 → FC(=[NH:1])[C:2](=[O:3])[C:4]([SH:5])=[O:6] (rearrangement): broken N1-H7, C2-O6, O3-C4; formed S5-H7; activation energy 305 ± 2 kJ/mol; ΔE -117 ± 3 kJ/mol

[NH2+]=[C:1](F)C12OC1([S-:2])O2 → N[C@@:1]1(F)[C@@]23O[C@@]2(O3)[S:2]1 (ring closure (ring of 4)): formed C1-S2; activation energy 324 ± 2 kJ/mol; ΔE 288 ± 2 kJ/mol

C[C@H]1C/C1=C\[C@:1](C)([NH2:2])[Cl:3] → CC1C/C1=C\[C:1](C)=[NH:2].[ClH:3] (loss of hydrogen chloride): broken C1-Cl3, N2-H4; formed Cl3-H4; activation energy 79 ± 3 kJ/mol; ΔE 54 ± 3 kJ/mol

C[C@@](N)(Cl)/[CH:3]=C1/[C@@H:1](C)[CH2:2]1 → C[C@@](N)(Cl)[C@H:3]1C(=[CH2:2])[C@@H:1]1C ([1,3] shift of a group): broken C1-C2; formed C1-C3; activation energy 203 ± 9 kJ/mol; ΔE 12 ± 3 kJ/mol

C[C@@H:1]1/C(=C/[C@:3](C)([NH2:4])[Cl:5])[CH2:2]1 → C/[CH:1]=C1\C=[C:3](C)[NH:4][CH2:2]1.[ClH:5] (loss of hydrogen chloride): broken C1-C2, C3-Cl5, N4-H6; formed C2-N4, Cl5-H6; activation energy 216 ± 3 kJ/mol; ΔE -58 ± 3 kJ/mol

C[C@@](N)(Cl)/[CH:4]=C1/[C@@H:2]([CH3:1])[CH2:3]1 → CC(N)(Cl)[CH2:4]C([CH:2]=[CH2:1])=[CH2:3] (rearrangement): broken C1-H5, C2-C3; formed C4-H5; activation energy 312 ± 3 kJ/mol; ΔE -78 ± 3 kJ/mol

C[C@@](N)(Cl)/C=[C:3]1/[C@@H:1](C)[CH2:2]1 → CC(N)(Cl)/C=[CH:3]/[CH:2]=[CH:1]/C (rearrangement): broken C1-C3, C2-H4; formed C3-H4; activation energy 322 ± 9 kJ/mol; ΔE -83 ± 3 kJ/mol

C[C@@](N)(Cl)/[CH:3]=[C:2]1\C[C@@H:1]1C → CC(N)(Cl)[C:3]#[C:2]C[CH2:1]C (rearrangement): broken C1-C2, C3-H4; formed C1-H4; activation energy 345 ± 9 kJ/mol; ΔE -10 ± 3 kJ/mol

CN(C)[C@H:1]([F:2])[C@@:3](C)(C#N)[NH2:4] → CN(C)[CH:1].C[C:3](C#N)=[NH:4].[FH:2] (fragmentation): broken C1-F2, C1-C3, N4-H5; formed F2-H5; activation energy 215 ± 3 kJ/mol; ΔE 277 ± 3 kJ/mol

CN([C@H](F)[C@](C)(N)[C:2]#[N:3])[CH3:1] → CN1[C@H](F)[C@](C)(N)[C:2](=[NH:3])[CH2:1]1 (rearrangement): broken C1-H4; formed C1-C2, N3-H4; activation energy 393 ± 3 kJ/mol; ΔE -38 ± 3 kJ/mol

N[CH:2]([CH3:1])[CH2:3][O:4][CH2:5][Cl:6] → [Cl-:6].[NH2+]=[CH:2][CH2:3][CH3:1].[O:4]=[CH2:5] (fragmentation): broken C1-C2, C3-O4, C5-Cl6; formed C1-C3; activation energy 280 ± 2 kJ/mol; ΔE 48 ± 2 kJ/mol

ClCOC[CH:2]([CH3:1])[NH2:3] → ClCOC[CH:2]=[CH2:1].[NH3:3] (loss of ammonia): broken C1-H4, C2-N3; formed N3-H4; activation energy 310 ± 2 kJ/mol; ΔE 76 ± 2 kJ/mol

C[CH:1](N)[CH2:2][O:3]CCl → C[C:1](N)=[CH2:2].ClC[OH:3] (fragmentation): broken C1-H4, C2-O3; formed O3-H4; activation energy 311 ± 2 kJ/mol; ΔE 44 ± 2 kJ/mol

CC(C[O:2][CH2:3]Cl)[NH2:1] → CC(C[OH:2])[NH:1][CH2:3]Cl (rearrangement): broken N1-H4, O2-C3; formed N1-C3, O2-H4; activation energy 355 ± 2 kJ/mol; ΔE -23 ± 2 kJ/mol

C[CH:1]([NH2:2])[CH2:3]OCCl → C[CH2:1][CH:3](OCCl)[NH2:2] (rearrangement): broken C1-N2, C3-H4; formed C1-H4, N2-C3; activation energy 497 ± 2 kJ/mol; ΔE -22 ± 2 kJ/mol

CO[C:1](C#[C:4]C)(CC(F)F)[O:2][CH3:3] → CO[C:1](=C=[CH:4]C)CC(F)F.[O:2]=[CH2:3] (loss of formaldehyde): broken C1-O2, C3-H5; formed C4-H5; activation energy 212 ± 4 kJ/mol; ΔE 52 ± 4 kJ/mol

CC#C[C:1](OC)([O:2]C)[CH2:3]C(F)F → CC#C/[C:1](OC)=[CH:3]/C(F)F.C[OH:2] (loss of methanol): broken C1-O2, C3-H4; formed O2-H4; activation energy 267 ± 4 kJ/mol; ΔE 78 ± 4 kJ/mol

CO[C:1](C#[C:3]C)(OC)[CH2:2][CH:4](F)F → CO[C:1](=C=[CH:3]C)OC.F[C:4](F)=[CH2:2] (fragmentation): broken C1-C2, C4-H5; formed C3-H5; activation energy 286 ± 4 kJ/mol; ΔE 139 ± 4 kJ/mol

CC#C[C:1](OC)(OC)[CH2:2][CH:3](F)[F:4] → CC#C[C:1](OC)(OC)[CH:3](F)[CH2:2][F:4] (rearrangement): broken C1-C2, C3-F4; formed C1-C3, C2-F4; activation energy 438 ± 4 kJ/mol; ΔE 45 ± 4 kJ/mol

CC[C@@:1](C)(C(C)=[O:2])[C@H:3](C)[CH2:4]Cl → C/[CH:3]=[CH:4]/Cl.CC/[C:1](C)=C(/C)[OH:2] (fragmentation): broken C1-C3, C4-H5; formed O2-H5; activation energy 265 ± 3 kJ/mol; ΔE 133 ± 3 kJ/mol

CC[C@@](C)(C([CH3:1])=[O:2])[C@H](C)CCl → CC[C@@](C)(C(=[CH2:1])[OH:2])[C@H](C)CCl ([1,3] hydrogen shift): broken C1-H3; formed O2-H3; activation energy 278 ± 3 kJ/mol; ΔE 46 ± 3 kJ/mol

CC[C@@:1](C)(C(C)=O)[C@H:2](C)[CH2:3][Cl:4] → CC[C@@:1](C)(C(C)=O)[CH2:3][C@H:2](C)[Cl:4] (rearrangement): broken C1-C2, C3-Cl4; formed C1-C3, C2-Cl4; activation energy 314 ± 3 kJ/mol; ΔE -12 ± 3 kJ/mol

CC[C@:1](C)([C@H](C)CCl)[C:2](=O)[CH3:3] → CC[C@H:1](C)[C@H](C)CCl.O=[C:2]=[CH2:3] (loss of ketene): broken C1-C2, C3-H4; formed C1-H4; activation energy 394 ± 3 kJ/mol; ΔE 110 ± 3 kJ/mol

CC[C@@H:1](SC)[C@@:2](Cl)(SC)[F:3] → CC/[C:1](SC)=[C:2](/Cl)SC.[FH:3] (loss of hydrogen fluoride): broken C1-H4, C2-F3; formed F3-H4; activation energy 242 ± 3 kJ/mol; ΔE 49 ± 3 kJ/mol

CC[C@@H](SC)[C@@:1](Cl)(S[CH3:3])[F:2] → CCC(SC)/[C:1](Cl)=[S+]\[CH2-:3].[FH:2] (loss of hydrogen fluoride): broken C1-F2, C3-H4; formed F2-H4; activation energy 270 ± 3 kJ/mol; ΔE 190 ± 3 kJ/mol

CS[C@H:2]([CH2:1]C)[C@@:3](F)(Cl)[S:4]C → CS/[CH:2]=[CH:1]\C.C[SH+:4][C-:3](F)Cl (fragmentation): broken C1-H5, C2-C3; formed S4-H5; activation energy 410 ± 3 kJ/mol; ΔE 371 ± 3 kJ/mol

NCC[C:1](CNN)([OH:2])[Br:3] → NCC[C:1](CNN)=[O:2].[BrH:3] (loss of hydrogen bromide): broken C1-Br3, O2-H4; formed Br3-H4; activation energy 124 ± 3 kJ/mol; ΔE 57 ± 3 kJ/mol

NCCC(O)(Br)[CH2:1][NH:2]N → NCCC(O)(Br)[CH-:1][NH2+:2]N ([1,2] hydrogen shift): broken C1-H3; formed N2-H3; activation energy 327 ± 3 kJ/mol; ΔE 224 ± 3 kJ/mol

NC[CH2:1][C:2](Br)(CNN)[OH:3] → NC/[CH:1]=[C:2](\Br)CNN.[OH2:3] (loss of water): broken C1-H4, C2-O3; formed O3-H4; activation energy 349 ± 3 kJ/mol; ΔE 93 ± 3 kJ/mol